Calculated reaction energies (gas phase, electronic energies; relative to separate molecules; ±4 kJ/mol)

From CC1=CN(S)C1.CN(S)PC#N
- C[C@@H]1CN(S)[C@H]1P(C#N)N(C)S: ΔE = -145 kJ/mol  (addition)
- CN(S)P=C=NC1(C)CN(S)C1: ΔE = -22 kJ/mol  (addition)
- CC1=CN(S)C1C(=N)PN(C)S: ΔE = -27 kJ/mol  (addition)
- C=C1CN(S)C1C(=N)PN(C)S: ΔE = -30 kJ/mol  (addition)
- CC1=CN(SC(=N)PN(C)S)C1: ΔE = -51 kJ/mol  (addition)